Calculated start, saddle point and product (gas phase, no zero-point energy; ±1.9 kJ/mol)

C=CC(CO)(OCC)C(C)=O → C/C=C(\OCC)C(C)=O.C=O (loss of formaldehyde)

Start (Å)
C -2.2 -0.4 -1.5
C -1.6 -0.9 -0.4
C -0.3 -0.3 0.1
C 0.8 -1.4 0.0
O 1.1 -1.7 -1.3
O 0.0 0.8 -0.7
C 1.3 1.4 -0.5
C 1.3 2.7 -1.1
C -0.5 0.1 1.6
C -0.7 -1.0 2.6
O -0.5 1.2 1.9
H -3.1 -0.9 -1.8
H -1.8 0.4 -2.0
H -1.9 -1.8 0.1
H 1.7 -1.1 0.5
H 0.5 -2.3 0.5
H 0.3 -1.7 -1.8
H 1.5 1.4 0.6
H 2.1 0.7 -1.0
H 1.1 2.6 -2.2
H 0.6 3.4 -0.7
H 2.3 3.2 -1.0
H 0.3 -1.5 2.8
H -1.1 -0.6 3.5
H -1.3 -1.8 2.2

Saddle point (Å), 179 kJ/mol above the start
C -1.5 -1.1 -1.8
C -1.5 -0.9 -0.4
C -0.5 -0.1 0.1
C 0.9 -1.6 -0.1
O 0.9 -1.9 -1.4
O -0.1 0.9 -0.7
C 1.3 1.4 -0.5
C 1.2 2.9 -0.8
C -0.5 0.2 1.6
C -0.8 -0.9 2.6
O -0.2 1.3 2.0
H -2.2 -1.8 -2.2
H -1.3 -0.3 -2.5
H -2.0 -1.6 0.2
H 1.6 -0.9 0.3
H 0.5 -2.3 0.6
H -0.3 -1.7 -1.8
H 1.6 1.3 0.5
H 1.9 0.9 -1.2
H 0.8 3.1 -1.8
H 0.6 3.4 -0.0
H 2.2 3.3 -0.7
H 0.1 -1.4 2.8
H -1.2 -0.5 3.5
H -1.5 -1.6 2.2

Product (Å), +38 kJ/mol from the start
C -1.2 -1.2 -1.9
C -1.2 -1.0 -0.4
C -0.8 0.2 0.2
C 1.9 -1.9 0.1
O 2.0 -2.0 -1.1
O -0.5 1.3 -0.5
C 0.9 1.6 -0.5
C 1.0 3.0 -1.1
C -0.8 0.3 1.7
C -1.3 -0.8 2.6
O -0.5 1.4 2.2
H -2.2 -1.5 -2.2
H -0.9 -0.3 -2.4
H -1.5 -1.8 0.2
H 2.1 -1.0 0.6
H 1.4 -2.7 0.7
H -0.5 -2.0 -2.1
H 1.2 1.6 0.6
H 1.5 0.9 -1.0
H 0.7 3.0 -2.1
H 0.5 3.7 -0.5
H 2.1 3.3 -1.1
H -0.7 -1.7 2.4
H -1.2 -0.6 3.6
H -2.3 -1.1 2.4

Changing bonds at start, saddle and product (Å; atoms numbered as listed): C3–C4 1.54, 2.05, 3.38; O5–H17 0.96, 1.29, 2.72; C1–H17 2.84, 1.33, 1.09